Computed reactions, easiest found (gas phase, no zero-point energy; relative to separate molecules; products apart, ions in contact)

Reactions of CN1C=C1N.C[C@H]1O[Si@@]1(N)O

| product | barrier (eV) | reaction energy (eV) |
|---|---|---|
| CC1O[Si]1(O)NC1(N)[CH-][NH+]1C | 0.83 ± 0.03 | -0.55 ± 0.03 |

Reactions of ClCOC#CC1=NC1

| product | barrier (eV) | reaction energy (eV) |
|---|---|---|
| O=C=C(CCl)C1=NC1 | 2.05 ± 0.09 | -1.89 ± 0.02 |
| [C-]#[N+]CC#COCCl | 2.12 ± 0.03 | -0.61 ± 0.02 |
| C=O.ClC#CC1=NC1 | 2.82 ± 0.02 | +0.52 ± 0.02 |
| ClC1OC1=C=C1CN1 | 3.19 ± 0.03 | +0.42 ± 0.02 |
| ClCOC=C=C1C=N1 | 3.64 ± 0.02 | +0.05 ± 0.02 |

Reactions of C=C1CC(O)(Br)C(F)=C1C

| product | barrier (eV) | reaction energy (eV) |
|---|---|---|
| Br.C=C1CC(=O)C(F)=C1C | 0.95 ± 0.03 | +0.26 ± 0.03 |
| CC1=C(CBr)CC(O)=C1F | 1.45 ± 0.03 | +0.11 ± 0.03 |
| C=C(C)/C(C)=C(/F)C(=O)Br | 2.60 ± 0.03 | +0.42 ± 0.03 |
| C=C1C[C@]2(Br)O[C@]2(F)[C@H]1C | 3.31 ± 0.03 | +0.75 ± 0.03 |

Reactions of C/C(=N\CN)C(O)S

| product | barrier (eV) | reaction energy (eV) |
|---|---|---|
| C/C(=[NH+]\CN)C(O)[S-] | 0.75 ± 0.02 | +0.58 ± 0.02 |
| C[C@]1(NCN)S[C@H]1O | 1.61 ± 0.02 | +0.15 ± 0.02 |
| C/C(C=S)=N\CN.O | 1.99 ± 0.02 | +0.58 ± 0.02 |
| C/C(C=O)=N\CN.S | 2.18 ± 0.02 | +0.58 ± 0.02 |

Reactions of [NH2+]=C1C=CC(=CCO)C=C1

| product | barrier (eV) | reaction energy (eV) |
|---|---|---|
| NC1=CC/C(=C\C=[OH+])C=C1 | 2.27 ± 0.03 | +0.75 ± 0.03 |
| C=C=C1C=CC(=[NH2+])C=C1.O | 2.90 ± 0.03 | +0.77 ± 0.03 |
| N=C1C=C/C(=C\CO)[CH+]C1 | 3.94 ± 0.03 | +2.46 ± 0.03 |
| N=C1C=C/C(=C/CO)[CH+]C1 | 4.01 ± 0.03 | +2.67 ± 0.03 |
| C=C1C=CC(=[NH2+])C=C1.C=O | 4.05 ± 0.03 | +0.65 ± 0.03 |
| [H][H].[NH2+]=C1C=CC(=CC=O)C=C1 | 4.48 ± 0.03 | +1.49 ± 0.03 |
| COC=C1C=CC(=[NH2+])C=C1 | 5.97 ± 0.09 | -0.15 ± 0.03 |

Reactions of C=C/C(O)=C(\Cl)CC

| product | barrier (eV) | reaction energy (eV) |
|---|---|---|
| CCC1(Cl)CC=C1O | 2.15 ± 0.02 | +0.22 ± 0.02 |
| C=CC(=O)C(Cl)CC | 2.57 ± 0.02 | -0.35 ± 0.02 |
| C.C=CC(=O)C(=C)Cl | 2.91 ± 0.02 | +0.59 ± 0.02 |
| C/C=C(/O)C1(Cl)CC1 | 3.50 ± 0.03 | +0.46 ± 0.02 |